Substituent effects on [R]C#N with hydrazine (addition), computed (gas phase, electronic energies; relative to separate molecules; closed-shell steps only; lowest routes found; from a machine-learned potential, ±0.5 kcal/mol)

R = bromo: N#CBr.NN → N=C(Br)NN

barrier relative to R = H, reaction energy (kcal/mol)
R = hydroxy, -15.5, -34.7
R = phenoxy, -10.4, -30.4
R = bromo, -9.6, -29.1
R = methoxycarbonyl, -9.3, -26.0
R = cyanomethyl, -5.7, -21.6
R = mercapto, -3.6, -21.1
R = 4-cyanophenyl, -1.9, -18.2
R = formyl, -1.8, -25.8
R = 4-(trifluoromethyl)phenyl, -1.8, -17.8
R = H, 0.0, -18.6
R = fluoromethyl, 0.6, -20.9
R = cyclopropyl, 1.7, -16.2
R = tert-butyl, 3.3, -13.5
R = ethyl, 3.3, -14.8
R = dihydroxyboryl, 3.4, -12.9
R = isopropyl, 3.7, -14.9
(R = H: 49.4 kcal/mol)